Ring closure (ring of 5): 4 computed examples (electronic energies, gas phase; closed-shell steps only; from a machine-learned potential)

(reaction energy; kcal/mol)
C#COC#CCC(N)Cl>>NC(Cl)CC1=C=[O+][C-]=C1  13.2 ± 2.1
C=C([O-])c1cccs1>>[O-]C1=C2C=CC(C1)S2  42.0 ± 0.6
C=C(N)N=C=O>>NC1=N[C]OC1  43.1 ± 0.4
C=C(C)N=C=C=S>>CC1=[N+]=C=C([S-])C1  21.4 ± 2.1